Loss of methylamine: 4 computed examples (electronic energies, gas phase; closed-shell steps only; machine-learned potential, ±3 kJ/mol)

(barrier; kJ/mol)
- CNC(C)(C)N(C)N → C=C(C)N(C)N.CN: 281
- CSBCCN → C=BSC.CN: 277
- C=C(N)[C@](C)(NC)[C@@H](O)[SiH3] → C=C(N)C(=C)C(O)[SiH3].CN: 264
- CC[C@H](NC)[C@H](CC)OC → C/C=C\C(CC)OC.CN: 295